Computed activation energies (electronic energies, gas phase; closed-shell steps only)

Reactions of C[C@](Cl)(Br)[C@](C)(S)ON
  CC(=S)C(C)(Cl)Br.NO   barrier 41.4 ± 0.6 kcal/mol
  C=C(Br)C(C)(S)ON.Cl   barrier 57.4 ± 0.7 kcal/mol
  C.CC(Cl)(Br)C(=S)ON   barrier 89.2 ± 2.1 kcal/mol

Reactions of C=C(S)OC(=O)/C(C)=C\O
  C/C(=C/O)C(=O)O.C=C=S   barrier 24.1 ± 0.7 kcal/mol
  C=C(O)S.CC(=C=O)C=O   barrier 29.6 ± 0.7 kcal/mol

Reactions of C=C=C1SC(C)N(O)S1
  C=CC(=S)SC(C)N=O   barrier 40.4 ± 0.6 kcal/mol
  C=CC(=S)SN(O)C=C   barrier 51.9 ± 0.6 kcal/mol
  C=C=C(S)SC(C)N=O   barrier 55.8 ± 2.1 kcal/mol
  C=C=C1SN=C(C)S1.O   barrier 76.2 ± 0.7 kcal/mol
  C=C=C(SCC)SN=O   barrier 105.7 ± 0.6 kcal/mol